Isomers by computed energy, eV (electronic energies, gas phase; best shapes found)

| isomer | energy |
|---|---|
| COC1C(=S)N=C1N=O | 0.00 |
| CO/N=C(/C=C=S)N=O | 0.58 ± 0.09 |
| CON1C(=S)C=C1N=O | 1.36 ± 0.09 |

---

| isomer | energy |
|---|---|
| CC1=NCOC1(C)C=O | 0.00 |
| C=C1NCOC1(C)C=O | 0.51 ± 0.03 |
| C[C@@]12N=CO[C@]1(C)[C@@H]2O | 0.62 ± 0.03 |
| C=C(C=O)/C(C)=N\CO | 0.76 ± 0.03 |
| C=C1N2CO[C@@]1(C)[C@@H]2O | 1.89 ± 0.03 |
| C[C-]1[NH+]=COC1(C)C=O | 1.97 ± 0.03 |

---

| isomer | energy |
|---|---|
| C/N=C1\CCCC1C | 0.00 |
| C/N=C1/CCC(C)C1 | 0.01 ± 0.02 |
| C=CC/C(CC)=N\C | 0.86 ± 0.02 |
| CC/C(=N/C)C1CC1 | 1.13 ± 0.02 |
| C=N[C@@]1(CC)C[C@H]1C | 1.15 ± 0.02 |

---

| isomer | energy |
|---|---|
| O=C1CS[C@@](Cl)(Br)[C@@H]1O | 0.00 |
| OC/C(Cl)=C(/O)C(=S)Br | 0.96 ± 0.03 |
| O[C@]1([C@H](Cl)C(=S)Br)CO1 | 1.44 ± 0.03 |
| O[C@@H](C(=S)Br)[C@]1(Cl)CO1 | 1.50 ± 0.03 |
| O/C(=C(/S)Br)C1(Cl)CO1 | 1.58 ± 0.03 |